Calculated reactions, lowest barriers found (gas phase, no zero-point energy; products apart; ±0.7 kcal/mol)

Start: CC(=C=S)OC/C=C(/C)F
  C=CC(C)(F)C(=S)C(C)=O   reaction energy -24.1 kcal/mol, activation energy 28.7 kcal/mol
  C/C(F)=C/C=O.CC#CS   reaction energy +11.4 kcal/mol, activation energy 48.2 kcal/mol
  C=C=CCOC(C)=C=S.F   reaction energy +29.5 kcal/mol, activation energy 74.7 kcal/mol